[1,3] shift of a group, calculated barrier (electronic energies, gas phase; closed-shell steps only)

barrier in kcal/mol
NC1NN=C=C1F | N#C[C@]1(F)N[C@@H]1N | 19.6 ± 2.1
COC1=C=CC(C)=C1 | CC1=CC(=O)C(C)=C1 | 29.8 ± 2.0
Cc1ccsc1NO | CC1(O)C=CSC1=N | 39.0 ± 2.1
CCC(C)(S)N=C=O | CC/C(C)=N\C(=O)S | 41.5 ± 0.6
COC(=C=S)C(C)=O | COC(=C=O)C(C)=S | 50.1 ± 0.6
CSCO/C(O)=C(\O)C=N | CSCC(O)(C=N)C(=O)O | 55.3 ± 2.1
CC(=O)NC=N | CC(=N)OC=N | 58.8 ± 0.4
CC1C=C=NCOC1 | C=NC1=CC(C)CO1 | 69.1 ± 2.1
C[C@@H]1[C@@H](Cl)N=NC[C@H]1N | C=NN1[C@@H](N)[C@H](C)[C@H]1Cl | 75.6 ± 2.1
CC(C)(C)N=C=C=C=O | CC(=C=C=O)N=C(C)C | 85.0 ± 0.6